Computed reactions, easiest found (gas phase, no zero-point energy; reactants and products apart; closed-shell steps only)

Reactions of BC.O=C=NCC(F)(F)F
  CBO/C=N/CC(F)(F)F   energy change -41.6 ± 0.7 kcal/mol; Ea = 6.3 ± 0.7 kcal/mol  (addition)
  BC(N=C=O)C(F)(F)F.C   energy change 1.0 ± 0.7 kcal/mol; Ea = 33.0 ± 0.7 kcal/mol
  CBF.O=C=NCC(F)F   energy change -44.5 ± 0.7 kcal/mol; Ea = 52.5 ± 0.7 kcal/mol
  C[BH2-]/[O+]=C\N=C\C(F)(F)F   energy change 12.5 ± 0.7 kcal/mol; Ea = 90.2 ± 0.7 kcal/mol  (addition)

---

Reactions of CC#CC1COC(=O)O1
  CC1=C=CCOC(=O)O1   energy change 23.6 ± 0.4 kcal/mol; Ea = 58.5 ± 0.4 kcal/mol  ([3,3] sigmatropic shift)
  C=C=C=CCOC(=O)O   energy change 15.3 ± 0.4 kcal/mol; Ea = 77.5 ± 0.4 kcal/mol
  CC#CC(=O)OCC=O   energy change 13.5 ± 0.4 kcal/mol; Ea = 81.7 ± 0.4 kcal/mol
  CC#CC(=O)COC=O   energy change 9.9 ± 0.4 kcal/mol; Ea = 86.9 ± 0.4 kcal/mol
  CC#CC(C=O)OC=O   energy change 15.9 ± 0.4 kcal/mol; Ea = 90.3 ± 0.4 kcal/mol

---

Reactions of C/C(=C\P(C)C)CO
  C.C=C(/C=P/C)CO   energy change 22.8 ± 0.6 kcal/mol; Ea = 74.0 ± 0.6 kcal/mol  (loss of methane)

---

Reactions of O=C=NCBr
  C=NC(=O)Br   energy change 12.4 ± 0.3 kcal/mol; Ea = 39.1 ± 0.3 kcal/mol  ([1,3] shift of a group)
  O=C/N=C/Br   energy change 18.4 ± 0.3 kcal/mol; Ea = 82.5 ± 0.3 kcal/mol  ([1,3] hydrogen shift)
  N#COCBr   energy change 28.0 ± 0.4 kcal/mol; Ea = 92.5 ± 0.4 kcal/mol  ([1,3] shift of a group)
  OC1=NC1Br   energy change 41.9 ± 0.3 kcal/mol; Ea = 103.3 ± 0.4 kcal/mol

---

Reactions of C[C@H](CCO)[C@H]1O[C@H]1O
  C[C@H](CCO)[C@@H](O)C=O   energy change -16.9 ± 0.4 kcal/mol; Ea = 40.3 ± 0.4 kcal/mol
  C[C@@H]1CCO[C@H]1C(O)O   energy change -27.0 ± 0.4 kcal/mol; Ea = 50.8 ± 0.4 kcal/mol
  CC(CCO)C(=O)CO   energy change -21.9 ± 0.4 kcal/mol; Ea = 52.9 ± 0.4 kcal/mol
  C/C(=C\C(O)O)CCO   energy change -13.0 ± 0.4 kcal/mol; Ea = 60.3 ± 0.4 kcal/mol
  C=C[C@@H](C)[C@H]1O[C@H]1O.O   energy change 11.9 ± 0.4 kcal/mol; Ea = 70.0 ± 0.4 kcal/mol  (loss of water)

---

Reactions of C#CCN=C=O.CCO
  C#CCNC(=O)OCC   energy change -27.2 ± 0.6 kcal/mol; Ea = 30.5 ± 0.6 kcal/mol  (addition)
  C#CC/N=C(/O)OCC   energy change -6.2 ± 0.6 kcal/mol; Ea = 40.9 ± 0.6 kcal/mol  (addition)
  C=C(CN=C=O)OCC   energy change -38.6 ± 0.6 kcal/mol; Ea = 45.9 ± 0.6 kcal/mol  (addition)
  C#CCNC(=O)CCO   energy change -22.0 ± 0.6 kcal/mol; Ea = 70.8 ± 0.6 kcal/mol  (addition)

---

Reactions of C=CSC(O)(Br)SN
  Br.C=CSC(=O)SN   energy change -5.3 ± 0.6 kcal/mol; Ea = 13.3 ± 0.6 kcal/mol  (loss of hydrogen bromide)
  CC=S.NSC(=O)Br   energy change -3.7 ± 0.6 kcal/mol; Ea = 30.0 ± 0.6 kcal/mol
  C=CS.NSC(=O)Br   energy change -1.0 ± 0.6 kcal/mol; Ea = 44.5 ± 0.6 kcal/mol
  C=CC(O)(SN)SBr   energy change -3.2 ± 0.6 kcal/mol; Ea = 45.8 ± 0.6 kcal/mol

---

Reactions of CN(OC#N)C(O)(O)C=O
  C=NC(O)(O)C=O.N=C=O   energy change -45.5 ± 0.7 kcal/mol; Ea = 19.5 ± 0.7 kcal/mol  (loss of isocyanic acid)
  CN=C(O)O.N#COC=O   energy change -36.2 ± 0.7 kcal/mol; Ea = 38.5 ± 0.7 kcal/mol
  CNOC#N.O=CC(=O)O   energy change 4.3 ± 0.7 kcal/mol; Ea = 44.9 ± 0.7 kcal/mol
  CN(OC#N)C(=O)C=O.O   energy change 9.3 ± 0.7 kcal/mol; Ea = 46.6 ± 0.7 kcal/mol  (loss of water)

---

Reactions of Br.O=C=NCc1ccco1
  O=C(Br)NCc1ccco1   energy change -17.0 ± 0.7 kcal/mol; Ea = 16.3 ± 0.7 kcal/mol  (addition)
  O/C(Br)=N/Cc1ccco1   energy change 1.4 ± 0.7 kcal/mol; Ea = 24.2 ± 0.7 kcal/mol  (addition)
  O=C=NCC1(Br)CC=CO1   energy change -4.9 ± 0.7 kcal/mol; Ea = 27.5 ± 0.7 kcal/mol  (addition)
  O=C=NCC1=CCC(Br)O1   energy change -4.8 ± 0.7 kcal/mol; Ea = 33.6 ± 0.7 kcal/mol  (addition)

---

Reactions of C=C=C(N)NN.CS/C(O)=N/N
  C=C(/C(N)=N/N)C(O)(NN)SC   energy change -39.2 ± 0.8 kcal/mol; Ea = 13.3 ± 0.8 kcal/mol  (addition)
  C=C=C(N)NNC(O)(NN)SC   energy change -7.7 ± 0.8 kcal/mol; Ea = 48.8 ± 0.8 kcal/mol  (addition)

---

Reactions of N#Cc1ccc(CN=C=O)cc1.O=CO
  N#Cc1ccc(C/N=C(\O)OC=O)cc1   energy change 3.6 ± 1.1 kcal/mol; Ea = 19.2 ± 1.1 kcal/mol  (addition)

---

Reactions of OCC(=S)C1CN1
  C=[NH+]/C=C(\[S-])CO   energy change -0.1 ± 0.5 kcal/mol; Ea = 36.7 ± 0.5 kcal/mol  (ring opening)
  N=C/C=C(\S)CO   energy change -12.6 ± 0.5 kcal/mol; Ea = 48.4 ± 2.1 kcal/mol
  O/C=C(/S)C1CN1   energy change -1.6 ± 0.5 kcal/mol; Ea = 58.6 ± 0.5 kcal/mol  ([1,3] hydrogen shift)
  C=O.S=CC1CN1   energy change 25.0 ± 0.5 kcal/mol; Ea = 85.3 ± 0.5 kcal/mol  (loss of formaldehyde)